Calculated reaction path (gas phase, no zero-point energy; ±2 kJ/mol)

C=N[C@]1(F)C[C@H](C)O1 → C=NC1=CC(C)O1.F (loss of hydrogen fluoride)

Start (Å)
C -0.8 2.6 1.2
N -0.5 1.3 1.1
C -0.2 0.9 -0.2
F -0.2 1.8 -1.2
C -0.8 -0.5 -0.7
C 0.6 -1.0 -0.8
C 1.0 -2.1 0.1
O 1.1 0.3 -0.2
H -0.8 3.3 0.4
H -1.1 2.9 2.2
H -1.4 -0.9 0.1
H -1.3 -0.4 -1.6
H 1.0 -1.1 -1.8
H 2.1 -2.2 0.2
H 0.6 -3.0 -0.3
H 0.7 -2.0 1.1

Saddle point (Å), 186 kJ/mol above the start
C -0.9 2.7 0.8
N -0.4 1.6 1.2
C -0.1 0.6 0.5
F -1.0 1.7 -1.7
C -0.7 -0.5 -0.3
C 0.7 -1.0 -0.5
C 1.1 -2.2 0.1
O 1.2 0.2 0.3
H -1.0 2.8 -0.3
H -1.2 3.4 1.5
H -1.5 -1.1 0.1
H -1.1 0.3 -1.2
H 1.1 -0.8 -1.6
H 2.2 -2.3 0.1
H 0.7 -3.1 -0.5
H 0.8 -2.3 1.1

Product (Å), 91 kJ/mol from the start
C -1.2 2.4 1.0
N -0.3 1.6 1.4
C 0.0 0.6 0.6
F -1.0 1.6 -2.3
C -0.6 -0.4 -0.2
C 0.8 -0.9 -0.5
C 1.2 -2.2 0.2
O 1.3 0.2 0.4
H -1.6 2.4 0.0
H -1.5 3.2 1.7
H -1.6 -0.8 -0.3
H -0.8 0.9 -1.7
H 1.2 -0.8 -1.5
H 2.3 -2.4 0.1
H 0.7 -3.1 -0.4
H 0.9 -2.3 1.2

Bond lengths, start to saddle to product (Å; atoms in order): C3–F4 1.38, 2.59, 3.22; C5–H12 1.08, 1.18, 2.01; F4–H12 2.50, 1.46, 0.93